Lowest calculated barriers found (electronic energies, gas phase; products apart; closed-shell steps only; machine-learned potential, ±0.8 kcal/mol)

reaction, barrier, reaction energy (kcal/mol)
CC(=O)Oc1c[nH]c(=O)nc1N>>C=C=O.NC1=NC(=O)NCC1=O  68.4  +39.9
CC(=O)Oc1c[nH]c(=O)nc1N>>CC(=O)OC(C=N)C(=N)N=C=O  85.6  +29.5